Calculated start, saddle point and product (electronic energies, gas phase; from a machine-learned potential, ±3 kJ/mol)

CC#C[C@@H]1C=CN[C@@H](Cl)O1 → CC#CC1C=CN=CO1.Cl (loss of hydrogen chloride)

Reactant (Å):
C -0.94 -2.19 -3.07
C -0.44 -1.28 -2.05
C -0.03 -0.53 -1.20
C 0.51 0.34 -0.17
C 0.88 -0.42 1.07
C 0.56 0.07 2.27
N -0.15 1.26 2.42
C -0.24 2.06 1.26
Cl 1.31 3.07 1.04
O -0.49 1.33 0.13
H -0.71 -3.23 -2.82
H -0.50 -1.97 -4.04
H -2.03 -2.11 -3.16
H 1.39 0.87 -0.57
H 1.39 -1.37 0.97
H 0.79 -0.46 3.19
H 0.05 1.78 3.26
H -1.01 2.82 1.35

Transition state (Å), 77 kJ/mol above it:
C -1.68 -2.14 -2.50
C -0.73 -1.28 -1.81
C 0.05 -0.55 -1.24
C 0.99 0.31 -0.53
C 1.50 -0.32 0.73
C 0.93 -0.02 1.88
N -0.10 0.94 1.92
C -0.21 1.79 0.92
Cl 0.78 3.58 2.65
O 0.30 1.58 -0.24
H -1.57 -3.17 -2.16
H -1.51 -2.11 -3.58
H -2.70 -1.82 -2.30
H 1.80 0.61 -1.19
H 2.32 -1.02 0.65
H 1.22 -0.43 2.84
H -0.25 1.43 2.80
H -0.81 2.67 1.03

Product (Å), at +10 kJ/mol:
C -1.94 -2.16 -2.13
C -0.85 -1.30 -1.70
C 0.05 -0.58 -1.34
C 1.15 0.26 -0.86
C 1.74 -0.28 0.42
C 1.31 0.22 1.58
N 0.38 1.28 1.63
C 0.17 1.90 0.54
Cl -0.89 2.42 4.20
O 0.68 1.62 -0.66
H -1.85 -3.15 -1.67
H -1.94 -2.28 -3.21
H -2.90 -1.74 -1.83
H 1.91 0.35 -1.63
H 2.46 -1.08 0.36
H 1.66 -0.13 2.53
H -0.35 1.90 3.11
H -0.45 2.79 0.52

Changing bonds at start, saddle and product (Å; atoms numbered as listed): N7-H17 1.01, 1.02, 1.76; C8-Cl9 1.87, 2.67, 3.84; Cl9-H17 2.86, 2.39, 1.32